Easiest reactions found, calculated (gas phase, no zero-point energy; reactants and products apart)

From C=[N+]=[N-].O=C1C=C(CCO)C(=O)N1

| product | barrier (kcal/mol) | reaction energy (kcal/mol) |
|---|---|---|
| O=C1NC(=O)[C@]2(CCO)N=NC[C@H]12 | 8.5 ± 0.9 | -37.5 ± 0.9 |
| O=C1NC(=O)[C@]2(CCO)CN=N[C@H]12 | 11.5 ± 0.9 | -34.9 ± 0.9 |
| O=C1C=C(CCO)C2(N=NCO2)N1 | 25.7 ± 0.9 | -11.0 ± 0.9 |
| C=NN1[C@H]2C(=O)NC(=O)[C@]21CCO | 30.0 ± 0.9 | -3.0 ± 0.9 |
| C=Nn1[nH]c(=O)cc(CCO)c1=O | 66.4 ± 0.9 | 6.1 ± 0.9 |

From C=C1N=CCC1S

| product | barrier (kcal/mol) | reaction energy (kcal/mol) |
|---|---|---|
| C[C@]12N=CC[C@H]1S2 | 45.2 ± 2.1 | -3.7 ± 0.5 |
| C1CC2SCC2=N1 | 54.5 ± 2.1 | 6.8 ± 0.5 |
| CC1=NC=CC1S | 74.2 ± 0.5 | -3.3 ± 0.5 |
| C=C(C=S)/N=C\C | 80.9 ± 0.5 | 15.5 ± 0.5 |

From N=C=NCCO.O=CO

| product | barrier (kcal/mol) | reaction energy (kcal/mol) |
|---|---|---|
| N=C(NCCO)OC=O | 10.2 ± 0.6 | -16.1 ± 0.6 |
| N=C=NCCOC(O)O | 34.3 ± 0.6 | -2.3 ± 0.6 |
| OCCN=C=NC(O)O | 44.6 ± 0.6 | 1.7 ± 0.6 |
| O=CN/C(O)=N/CCO | 44.8 ± 0.6 | -18.8 ± 0.6 |
| N=C(/N=C/CO)C(O)O | 55.4 ± 0.6 | -0.7 ± 0.6 |
| N#CNCCO.O=CO | 62.2 ± 0.6 | -4.3 ± 0.6 |
| N#CN(CCO)OCO | 74.4 ± 0.6 | 41.7 ± 0.6 |